Computed reactions and their energies (gas phase, no zero-point energy; reactants and products apart; ±0.7 kcal/mol)

CC(BS)(C=S)CN
* C/C(BS)=C\S.C=N, ΔE 16.8 kcal/mol

C=C=C1SB1S.[S-]c1c[nH+]sn1
* C=C=C1SB1SC1NSN=C1S, ΔE -20.7 kcal/mol  (addition)